Isomers, calculated energies in kJ/mol (electronic energies, gas phase; best shapes found; ±2 kJ/mol)

C=C1OP2CSC1C2  0
C#CC1CP(O)CS1  105
C=C=CCP(=[OH+])=C[S-]  173
C#CC(C)SCP=O  180
C#CC(CP=O)SC  180